Isomers by computed energy, kcal/mol (gas phase, no zero-point energy; best shapes found; from a machine-learned potential)

C[C@H]1PC[C@@H]2CCO[C@H]21  0.0
C/C(=C/C(C)P)CC=O  12.2 ± 0.6
C/C(=C\C(C)P)CC=O  12.5 ± 0.6
C=C(/C=C/C)CCOP  14.5 ± 0.6
C=C1CCO[C@H]1[C@@H](C)P  14.7 ± 0.6
C=C(/C=C(\C)P)CCO  22.5 ± 0.6
C=CCCO/C=C(/C)P  31.0 ± 0.7

C[C@H]1COC(=O)[C@@H](C)C1  0.0
C[C@H]1COC(=O)[C@H](C)C1  0.1 ± 0.4
CC1=C(O)OCC(C)C1  16.6 ± 0.4
CC(=C=O)CC(C)CO  32.2 ± 0.4

CC1(C)CC[C@H](O)C[C@H]1S  0.0
CC1(C)CC[C@H](CO)[C@H]1S  5.3 ± 0.7
CC(C)(C=S)CCCCO  24.2 ± 0.7

CC1=NC(C)(N)C/C1=C\O  0.0
C/C(N)=N\C(C)=C(/C)C=O  2.5 ± 0.7
CC(=N)N/C(C)=C(\C)C=O  4.7 ± 0.7
C=C(/N=C(\C)N)/C(C)=C\O  9.1 ± 0.7
C=C(/N=C(\C)N)C(C)C=O  9.2 ± 0.7
C=C(N)/N=C(/C)C(C)C=O  17.0 ± 0.7

CC1=C=C(C#N)C(C)=CN1  0.0
CC#C/C(C#N)=C(/C)C=N  1.8 ± 0.7
CC=C=C(C#N)C(C)=C=N  13.8 ± 0.7
CC1=C(C#N)C2=C(C)N2C1  46.6 ± 0.7

C=CC1(C)N(F)CNN1C  0.0
C=NNCN(F)/C(C)=C/C  6.0 ± 0.7
C=CC(=C)N(F)CNNC  12.7 ± 0.7
C=[C-]C1(C)N(F)CN[NH+]1C  67.8 ± 0.7